Lowest calculated barriers found (electronic energies, gas phase; from a machine-learned potential, ±0.7 kcal/mol)

reactant: C=C[C@H]1CO[C@H]1C#CBr
product: BrC1=C=COC/C=C/C1
barrier: 28.4 kcal/mol
reaction energy: -5.9 kcal/mol

reactant: C=C[C@H]1CO[C@H]1C#CBr
product: C=CC(C=O)C=C=CBr
barrier: 59.4 kcal/mol
reaction energy: -25.9 kcal/mol